Calculated reactions (electronic energies, gas phase; relative to separate molecules; closed-shell steps only; from a machine-learned potential)

NOC(CBr)B1CN1
- BrB1CN1.C=CON: Ea = 39.1 ± 0.6 kcal/mol
- [NH3+]O/C(CBr)=[B-]1/CN1: Ea = 53.3 ± 0.6 kcal/mol  ([1,3] hydrogen shift)
- Br.C=C(ON)B1CN1: Ea = 54.5 ± 0.6 kcal/mol  (loss of hydrogen bromide)
- N.O=C(CBr)B1CN1: Ea = 54.8 ± 0.6 kcal/mol  (loss of ammonia)
- N=CBC(CBr)ON: Ea = 55.0 ± 0.6 kcal/mol

CC=C=CSC.O=CCl
- CS/C=C(\C=O)C(C)Cl: Ea = 25.2 ± 0.7 kcal/mol
- CSC#C[C@@H](C)[C@H](O)Cl: Ea = 33.6 ± 0.7 kcal/mol  (addition)
- C/C=C(\Cl)C(C=O)SC: Ea = 38.0 ± 0.7 kcal/mol
- CSC#CC(C)OCCl: Ea = 45.6 ± 0.6 kcal/mol  (addition)
- C/C=C1\O[C@@H](Cl)[C@@H]1SC: Ea = 51.1 ± 0.6 kcal/mol  ([2+2] cycloaddition)

C[C@@H]1CCC[C@@H](O)C1
- CC1C=CCCC1.O: Ea = 72.6 ± 0.3 kcal/mol  (loss of water)
- CC1CC=CCC1.O: Ea = 74.9 ± 0.3 kcal/mol  (loss of water)
- CC(C)CCCC=O: Ea = 92.0 ± 0.3 kcal/mol
- CCCC(C)CC=O: Ea = 92.3 ± 0.3 kcal/mol
- C=CCCCC(C)O: Ea = 119.9 ± 0.3 kcal/mol

C#CSCC.C/N=C/N(C)P
- C=C(PN(C)/C=N/C)SCC: Ea = 30.6 ± 0.8 kcal/mol  (addition)
- CCS[C]C/C(=N\C)N(C)P: Ea = 57.9 ± 2.1 kcal/mol  (addition)
- CCS/C(=C/C=N/C)N(C)P: Ea = 58.0 ± 0.8 kcal/mol

CC1=NOCN=C1
- C=N/C=C(/C)N=O: Ea = 34.8 ± 0.5 kcal/mol  (ring opening)
- CC1=CN=CON1: Ea = 49.1 ± 0.5 kcal/mol  ([1,5] hydrogen shift)
- CC1=NOC=[NH+][CH-]1: Ea = 66.8 ± 0.5 kcal/mol  ([1,2] hydrogen shift)
- C=C1C=NCON1: Ea = 68.7 ± 0.5 kcal/mol  ([1,3] hydrogen shift)
- C/N=C1\C=NCO1: Ea = 89.1 ± 0.6 kcal/mol

C=C=N/C(=N\C=N)OC
- C=C1N=C(OC)N=CN1: Ea = 18.3 ± 0.6 kcal/mol  (ring closure (ring of 6))
- C=C/N=C(\N=C=N)OC: Ea = 25.6 ± 0.6 kcal/mol  ([1,5] hydrogen shift)
- C#N.C=C=NC(=N)OC: Ea = 64.9 ± 0.6 kcal/mol  (loss of hydrogen cyanide)
- COC1(N=C=N)N=C1C: Ea = 74.9 ± 0.6 kcal/mol

CCN1C=C1OC=S
- CCN=C=CSC=O: Ea = 5.6 ± 0.6 kcal/mol
- C=C.S=COC1=NC1: Ea = 28.8 ± 0.6 kcal/mol  (loss of ethylene)
- C=C.S=COC1C=N1: Ea = 35.2 ± 0.6 kcal/mol  (loss of ethylene)

C[C@]1(C=C=O)[SiH2][C@@]1(C)N
- CC(=N)[SiH2]/C(C)=C\C=O: Ea = 27.9 ± 0.7 kcal/mol